Isomers by computed energy, kJ/mol (electronic energies, gas phase; best shapes found; ±2 kJ/mol)

CO[Si](C)(Br)CCN  0
CC[Si](Br)(CN)OC  22
CO[Si](C)(N)CCBr  23
CO[Si](C)(CN)CBr  142